[1,2] hydrogen shift: 12 computed examples (gas phase, electronic energies; reactants and products apart; closed-shell steps only; machine-learned potential)

reaction energy, barrier in kcal/mol
- CC1CC([O-])=C=[NH+]1 → CC1CC(=O)C=N1: -36.3 ± 0.5, 45.7 ± 0.5
- CC1=CCC2=C(NN2)O1 → CC1=CCC2[N-][NH+]=C2O1: 15.6 ± 0.6, 46.0 ± 0.6
- CC1=NNC(C#N)O1 → CC1=[NH+][N-]C(C#N)O1: 27.6 ± 0.6, 65.6 ± 0.6
- C1=C(C2CC2)CC1.O=CO → C1=C(C2CC2)CC1.O[C]O: 42.5 ± 0.4, 77.7 ± 0.4
- Fc1ccccn1 → Fc1ccc[c-][nH+]1: 49.3 ± 0.5, 92.5 ± 0.5
- O=C(O)Cc1cccnc1C(F)F → [O-]/C(O)=C\C1C=CC=[N+]=C1C(F)F: 77.2 ± 2.4, 83.3 ± 2.2
- O=NOc1ccccn1 → O=NOc1ccc[c-][nH+]1: 47.4 ± 0.6, 91.9 ± 0.6
- FCc1cccnc1Br → FCc1cc[c-][nH+]c1Br: 45.2 ± 0.6, 90.0 ± 0.6
- O/N=C(/O)C1=CNC1 → [O-]N/C(O)=C1\C=[NH+]C1: 8.0 ± 0.6, 57.2 ± 0.6
- CC/C(C#N)=N/CN=O → CC/C(C#N)=N/C=[NH+]\[O-]: -6.0 ± 0.7, 45.4 ± 0.7
- N#CC1=C[C@H]2C=NO[C@@H]1O2 → N#CC1=C[C@H]2[C]NO[C@@H]1O2: 30.9 ± 0.7, 73.1 ± 0.7
- CC1SC=CS1 → CC1S[C]CS1: 40.1 ± 0.4, 60.4 ± 0.4